Calculated relative energies of isomers, eV (electronic energies, gas phase; best shapes found)

C=C(C=C=C=O)CC < C/C=C/CC=C=C=O < CCC(C)=C=C=C=O < CCC1CC1=C=C=O < CC/C=C1\C#COC1
0.00, 0.22 ± 0.01, 0.26 ± 0.01, 0.90 ± 0.01, 3.63 ± 0.09